Isomers, calculated energies in eV (gas phase, no zero-point energy; best shapes found; ±0.03 eV)

isomer,energy
OCCc1cnco1,0.00
C1=NCC2(CCO2)O1,0.71
OC/C=C1\C=NCO1,0.77
C1=NCOC12CCO2,1.03
C1=N[C@@H]2OCC[C@H]2O1,1.28

---

isomer,energy
C[C@@H](N)[C@@H](C)C(=O)Br,0.00
CC(=O)[C@@H](Br)[C@@H](C)N,0.20
C/C(O)=C(\Br)C(C)N,0.47
C=C(O)[C@@H](Br)[C@@H](C)N,0.64
C[C@H]1N[C@](C)(O)[C@H]1Br,0.77

---

isomer,energy
CC(C)(Br)[C@@H](Cl)[C@H]1CP1,0.00
CC(=P)C(Cl)C(C)(C)Br,0.08
C=C(P)C(Cl)C(C)(C)Br,0.20
C=C(P)[C@@H](Cl)[C@H](C)CBr,0.20
CC(C)(Br)/C=C(/P)CCl,0.23
C=C(P)C(C)(C)C(Cl)Br,0.38

---

isomer,energy
CC[C@@H](S)[C@@H](C)C(=N)N,0.00
CC[C@@H](S)[C@H](C)C(=N)N,0.01
CCC(S)C(C)=C(N)N,0.34

---

isomer,energy
CC(=O)CC(C)P(=O)(O)O,0.00
CC1CC(C)(O)OP1(=O)O,0.08
C/C(O)=C/C(C)P(=O)(O)O,0.36
C=C(O)CC(C)P(=O)(O)O,0.62
CC1CC(=O)CP1(O)(O)O,1.57
CC1=P(O)(O)OC(C)(O)C1,2.07
CC(=O)CC1CP1(O)(O)O,2.64

---

isomer,energy
C/N=C/CC=O,0.00
C/N=C\CC=O,0.18
CN1O[C@@H]2C[C@@H]21,3.01